Loss of hydrogen fluoride: 15 computed examples (gas phase, electronic energies; products apart; closed-shell steps only)

reaction energy, barrier in kcal/mol
- CC1(O)NN1F → CC(=O)N=N.F: -40.6 ± 0.4, 13.2 ± 0.5
- CN/C(=C\C(C)F)PC → C/C=C/C(=N/C)PC.F: +9.8 ± 0.6, 24.2 ± 0.6
- CC1(O)NN1F → CC1(O)N=N1.F: -29.8 ± 0.4, 34.3 ± 0.4
- CBOC1(F)NS1 → CBOC1=NS1.F: +20.3 ± 0.5, 54.4 ± 0.5
- CCC[C@@H](C)[C@@](C)(O)F → CCC/C(C)=C(/C)O.F: +19.8 ± 0.6, 56.2 ± 0.6
- CNC#C[C@@H](Cl)C[C@@H](C)F → C/C=C/C(Cl)C#CNC.F: +16.8 ± 0.7, 61.8 ± 0.7
- CC(F)C#CCCF → C=CC#CC(C)F.F: +11.2 ± 0.6, 61.9 ± 0.6
- O[C@@H]1CC[C@H](F)C1 → F.OC1CC=CC1: +14.2 ± 0.5, 62.1 ± 0.5
- N=C[C@@]1(F)C[C@H](Cl)NC(=S)O1 → F.N=CC1=CC(Cl)NC(=S)O1: +12.3 ± 0.8, 63.3 ± 0.8
- C=C(C)CCC(=N)F → C=C(C)CC=C=N.F: +30.4 ± 0.6, 63.4 ± 0.6
- C=NCC(C)(F)Br → C=N/C=C(\C)Br.F: +11.9 ± 0.5, 64.1 ± 0.5
- O=C=C=C(F)CCl → F.O=C=C=C=CCl: +23.8 ± 0.5, 66.4 ± 0.5
- C=C(F)[C@@H](C)[C@@](C)(O)CO → C#C[C@@H](C)[C@@](C)(O)CO.F: +27.0 ± 0.7, 67.5 ± 0.7
- C=C(F)CC1(F)CC1 → C=C(F)C=C1CC1.F: +20.0 ± 0.6, 68.8 ± 0.6
- CC/C(=N\F)P(C)C → CC1N=C1P(C)C.F: -4.4 ± 0.6, 70.2 ± 2.1